[1,6] hydrogen shift, calculated (gas phase, no zero-point energy; closed-shell steps only)

reaction energy, barrier in kcal/mol
CC#CCN[O-]>>[CH2-]C#CCNO  -2.3 ± 0.4  22.1 ± 0.4
C#CCCN[O-]>>[C-]#CCCNO  -3.9 ± 0.4  23.6 ± 0.4
BC(C)C=C=C(O)C=O>>[BH2-]=C(C)C=C=C(O)C=[OH+]  35.3 ± 2.1  50.5 ± 0.7
C=CCCN[O-]>>[CH-]=CCCNO  11.4 ± 0.4  11.9 ± 0.4
CC(=O)OCN[O-]>>C=C([O-])OCNO  -12.6 ± 0.5  5.1 ± 0.5
C=C(C)S/C(N)=C/C>>C=C[C-](N)[S+]=C(C)C  34.0 ± 2.1  55.0 ± 0.6